[1,5] shift of a group, calculated barrier (electronic energies, gas phase; closed-shell steps only)

(barrier; kJ/mol)
C=N/C=C(/Cl)C1CO1 → ClC1=CCOCN=C1: 124 ± 2
CCOc1cncn1Cl → CCOC1=NC(Cl)N=C1: 136 ± 9
CC1=C(N)C(S)CC=C1 → CC1=CC(S)CC=C1N: 157 ± 3
C/C(N=S)=N/CC(C)C → C=N/C(C)=N\SC(C)C: 189 ± 9
C=C/C=C(/N)CS → C=C(N)/C=C\CS: 202 ± 2
C=CC1=C(Cl)N(C)OC=C1S → C=CC1=C(S)C(C)ON=C1Cl: 210 ± 3
FCO/C=N\C=S → O=C/N=C\SCF: 219 ± 2
C=N/C=C(/Cl)C1CO1 → ClC1=COCCN=C1: 231 ± 2
C=CC/C=C(\C=O)OC → C=CO/C=C(\C=C)OC: 233 ± 8
NN1C=CC(=O)C1 → N/N=C/C=C1\CO1: 257 ± 2
CC1=CC(=O)CN1 → CC(=N)/C=C1\CO1: 263 ± 2
COC(=O)C#COC#N → COC(=C=C=O)OC#N: 283 ± 3